Easiest reactions found, calculated (gas phase, no zero-point energy; products apart; closed-shell steps only; from a machine-learned potential)

CSC(Cl)CS(C)(=O)=O

| product | barrier (eV) | reaction energy (eV) | kind |
|---|---|---|---|
| CS/C=C/S(C)(=O)=O.Cl | 1.98 ± 0.03 | 0.67 ± 0.03 | loss of hydrogen chloride |
| CSC(Cl)C=S(C)(=O)O | 2.60 ± 0.03 | 1.84 ± 0.03 | [1,3] hydrogen shift |
| C=S(=O)(O)CC(Cl)SC | 2.76 ± 0.03 | 2.02 ± 0.03 | [1,3] hydrogen shift |
| CS1(=O)(O)CSC(Cl)C1 | 3.32 ± 0.03 | 2.29 ± 0.03 |  |
| CSC1(Cl)CS1(C)(=O)O | 3.79 ± 0.03 | 3.18 ± 0.03 |  |

NC(=O)CC(Cl)CO

| product | barrier (eV) | reaction energy (eV) | kind |
|---|---|---|---|
| N[C@]1(O)C[C@H](Cl)CO1 | 1.83 ± 0.02 | 0.49 ± 0.02 |  |
| N=C(O)CC(Cl)CO | 2.15 ± 0.02 | 0.63 ± 0.02 | [1,3] hydrogen shift |
| Cl.NC(=O)/C=C/CO | 2.43 ± 0.02 | 0.96 ± 0.02 | loss of hydrogen chloride |
| N/C(O)=C\C(Cl)CO | 2.73 ± 0.02 | 1.00 ± 0.02 | [1,3] hydrogen shift |
| C=C(Cl)CC(N)=O.O | 3.27 ± 0.02 | 0.70 ± 0.02 | loss of water |
| CC(Cl)CO.N=C=O | 3.83 ± 0.02 | 0.76 ± 0.02 | loss of isocyanic acid |
| C=O.NC(=O)CCCl | 4.46 ± 0.02 | 1.05 ± 0.02 | loss of formaldehyde |

FC(F)(F)CC(Cl)c1ccc(C(F)(F)F)cc1

| product | barrier (eV) | reaction energy (eV) | kind |
|---|---|---|---|
| Cl.FC(F)(F)/C=C/c1ccc(C(F)(F)F)cc1 | 2.45 ± 0.05 | 0.71 ± 0.05 | loss of hydrogen chloride |
| F.FC(F)=CC(Cl)c1ccc(C(F)(F)F)cc1 | 3.37 ± 0.05 | 1.36 ± 0.05 | loss of hydrogen fluoride |

OB(O)C(Cl)CCl

| product | barrier (eV) | reaction energy (eV) | kind |
|---|---|---|---|
| C=CCl.OB(O)Cl | 1.92 ± 0.02 | 0.09 ± 0.02 |  |
| Cl.OB(O)/C=C/Cl | 2.56 ± 0.02 | 0.77 ± 0.02 | loss of hydrogen chloride |
| C=C(Cl)B(O)O.Cl | 2.59 ± 0.02 | 0.78 ± 0.02 | loss of hydrogen chloride |
| OB(O)CC(Cl)Cl | 2.94 ± 0.02 | 0.05 ± 0.02 |  |
| Cl.OB1OC1CCl | 3.24 ± 0.02 | 2.21 ± 0.02 | loss of hydrogen chloride |

C#CCC(N)Cl

| product | barrier (eV) | reaction energy (eV) | kind |
|---|---|---|---|
| C#CCC=N.Cl | 1.28 ± 0.02 | 0.80 ± 0.02 | loss of hydrogen chloride |

NCCC(Cl)Oc1ccccc1

| product | barrier (eV) | reaction energy (eV) | kind |
|---|---|---|---|
| Cl.NC/C=C/Oc1ccccc1 | 1.85 ± 0.04 | 0.93 ± 0.04 | loss of hydrogen chloride |
| NCCC(=O)Cl.c1ccccc1 | 4.31 ± 0.04 | -0.04 ± 0.04 |  |
| C=N.CC(Cl)Oc1ccccc1 | 4.62 ± 0.04 | 0.95 ± 0.04 |  |
| NC[C@@H]1[C@H]2C=CCC=C2O[C@H]1Cl | 4.69 ± 0.04 | 0.81 ± 0.04 |  |